Computed reactions, easiest found (electronic energies, gas phase; products apart; closed-shell steps only; ±0.5 kcal/mol)

CPN1CNC=N1

| product | barrier (kcal/mol) | reaction energy (kcal/mol) |
|---|---|---|
| C/P=[N+]1\CNC[N-]1 | 55.8 | +17.1 |
| CP[NH+]1CN=C[N-]1 | 55.9 | +22.1 |
| C1N=NCN1.C=P | 58.6 | +35.6 |
| [C-]#[N+]N(CN)PC | 76.1 | +25.2 |